Calculated reactions, lowest barriers found (gas phase, no zero-point energy; reactants and products apart; closed-shell steps only)

**C#COC.C/C(=C\N)PO**

| product | barrier (eV) | reaction energy (eV) | kind |
|---|---|---|---|
| CO/C=C/C(N)/C(C)=P/O | 1.25 ± 0.03 | -2.01 ± 0.03 | addition |
| CO/C=C/C(C)(C=N)PO | 1.37 ± 0.03 | -1.90 ± 0.03 | addition |
| C=C(OC)C(C)(C=N)PO | 1.63 ± 0.03 | -2.07 ± 0.03 | addition |

**C[C@@H]1O[C@@H]2O[C@@H]21.O/C=C1/[C]O1**

| product | barrier (eV) | reaction energy (eV) | kind |
|---|---|---|---|
| C/C(=C1/O/C1=C\O)[C@H]1O[C@H]1O | 1.35 ± 0.02 | -3.24 ± 0.02 |  |
| C[C@@H]1O[C@@H]2O[C@@H]2[C@@]12O/C2=C\O | 1.61 ± 0.02 | -3.96 ± 0.02 |  |

**C#CC(=O)OC=N**

| product | barrier (eV) | reaction energy (eV) | kind |
|---|---|---|---|
| C#CC(=O)O.C#N | 1.15 ± 0.02 | 0.15 ± 0.02 | loss of hydrogen cyanide |
| O=C=C=CNC=O | 1.31 ± 0.02 | -0.66 ± 0.02 | [3,3] sigmatropic shift |
| C=C=C=O.N=C=O | 2.35 ± 0.02 | 0.19 ± 0.02 | loss of isocyanic acid |
| C=C1C(=N)OC1=O | 4.04 ± 0.02 | -0.90 ± 0.02 |  |

**S[C@@]1(Br)[C@H]2CON21**

| product | barrier (eV) | reaction energy (eV) | kind |
|---|---|---|---|
| SC1=NOCC1Br | 0.76 ± 0.09 | -2.11 ± 0.02 |  |
| OCC1C(=S)N1Br | 1.30 ± 0.02 | -1.08 ± 0.02 |  |
| S=C(Br)C1CON1 | 1.77 ± 0.02 | -0.65 ± 0.02 |  |
| Br.S=C1C2CON12 | 2.25 ± 0.03 | 1.03 ± 0.03 | loss of hydrogen bromide |

**B/C(=N/C)C(=C=C(C)O)OC**

| product | barrier (eV) | reaction energy (eV) | kind |
|---|---|---|---|
| BC(=N/C)/C(=C\C(C)=O)OC | 1.64 ± 0.03 | -1.07 ± 0.03 | [1,3] hydrogen shift |
| B[C@@]1(N=C)C(OC)=C1[C@@H](C)O | 1.99 ± 0.03 | 0.82 ± 0.03 |  |
| B/C(C#CC(C)O)=N/C.C=O | 2.24 ± 0.03 | 0.69 ± 0.03 | loss of formaldehyde |
| BC(=C=C=C(C)O)NC.C=O | 2.35 ± 0.03 | 0.43 ± 0.03 | loss of formaldehyde |

**C1CC1=C1NO1.O=C1NCON1**

| product | barrier (eV) | reaction energy (eV) | kind |
|---|---|---|---|
| C1NC(OC2(C3NO3)CC2)=NO1 | 1.74 ± 0.04 | -0.90 ± 0.04 | addition |

**C=C1C(C)=NC(=S)C1C**

| product | barrier (eV) | reaction energy (eV) | kind |
|---|---|---|---|
| CC1=N[C@@]23SC[C@@]12[C@H]3C | 3.89 ± 0.09 | 2.91 ± 0.03 |  |
| C#CC(C)C(=S)/N=C\C | 4.69 ± 0.03 | 1.74 ± 0.03 |  |

**C/C=C(/C#N)SN(C)C**

| product | barrier (eV) | reaction energy (eV) | kind |
|---|---|---|---|
| C=NC.CCC(=S)C#N | 1.74 ± 0.03 | 0.57 ± 0.03 |  |

**C=C(N)C(=C=O)OC**

| product | barrier (eV) | reaction energy (eV) | kind |
|---|---|---|---|
| COC1=C(N)CC1=O | 0.49 ± 0.02 | -0.80 ± 0.02 | ring closure (ring of 4) |
| C=C1NC1(C=O)OC | 2.30 ± 0.09 | 0.59 ± 0.02 |  |
| COC(=C=O)C(C)=N | 2.50 ± 0.02 | -0.32 ± 0.02 | [1,3] hydrogen shift |

**C=C=C=NC=S**

| product | barrier (eV) | reaction energy (eV) | kind |
|---|---|---|---|
| C1#CN=CSC1 | 1.31 ± 0.02 | 0.61 ± 0.02 | ring closure (ring of 6) |
| C=C(C#N)C=S | 2.05 ± 0.02 | -1.85 ± 0.02 | [1,3] shift of a group |

**C=C(N)N(CO)/C(C)=C/CO**

| product | barrier (eV) | reaction energy (eV) | kind |
|---|---|---|---|
| C=C(N)/N=C(\C)CCO.C=O | 1.48 ± 0.03 | 0.44 ± 0.03 | loss of formaldehyde |
| C=C([NH-])/[N+](CO)=C(/C)CCO | 1.91 ± 0.03 | 0.97 ± 0.03 | [1,5] hydrogen shift |
| C=C([NH-])[NH+](CO)/C(C)=C/CO | 2.20 ± 0.03 | 1.61 ± 0.03 | [1,3] hydrogen shift |

**CN1C(S)=C=C(F)OCC1N**

| product | barrier (eV) | reaction energy (eV) | kind |
|---|---|---|---|
| CN1C(=S)C=C(F)OCC1N | 0.65 ± 0.03 | -1.76 ± 0.03 | [1,3] hydrogen shift |
| C[NH+]1C([S-])=C=C(F)OCC1N | 1.47 ± 0.03 | 0.56 ± 0.03 | [1,3] hydrogen shift |
| CN1C(S)=C(C(=O)F)CC1N | 2.40 ± 0.09 | -2.79 ± 0.03 | [1,3] shift of a group |
| CN1C(S)=C[C@@]2(F)N[C@@H]1CO2 | 2.43 ± 0.03 | -1.71 ± 0.03 |  |